[R]CCl with nitrite (substitution at carbon): computed barriers against R (electronic energies, gas phase; relative to the pair in contact; products in contact; lowest routes found)

R = fluoro: FCCl.O=N[O-] → O=NOCF.[Cl-]

barrier, reaction energy (kcal/mol)
propargyl: 17.6 ± 0.6, -7.2 ± 0.6
fluoro: 14.9 ± 0.5, -13.5 ± 0.5
methoxymethyl: 18.2 ± 0.6, -6.9 ± 0.6
H: 13.2 ± 0.4, -7.9 ± 0.4
phenoxy: 13.8 ± 0.9, -9.0 ± 0.8